Calculated relative energies of isomers, kJ/mol (gas phase, no zero-point energy; best shapes found)

isomer,energy
CC1=[N+]([S-])C(C)(Cl)CC1,0
CC1=[N+]([S-])CCC1(C)Cl,1 ± 9
C=C(Cl)CC/C(C)=N/S,70 ± 9
C[C@]1(Cl)CC[C@@]1(C)N=S,157 ± 9

isomer,energy
C=C(/C=C\C(C)=S)C(C)=O,0
CC(=O)C(C)=C=CC(C)=S,5 ± 3
CC(=O)C1=C(/C=C(/C)S)C1,101 ± 3
C=C1OSC(C)C=C=C1C,147 ± 3
CC1=CC2=C(C)C2(C)OS1,158 ± 3

isomer,energy
CC(F)(C=S)C(N)=O,0
CC1(F)CSNC1=O,5 ± 2
CC1(F)CSN=C1O,21 ± 2
C=C1CSNC1(O)F,67 ± 2

isomer,energy
C[C@H]1C=C[C@@H](F)[C@H](C)N1,0
C[C@@H]1N[C@H]2C[C@H]2C[C@H]1F,44 ± 3
C=C/C=C\[C@@H](F)[C@H](C)N,56 ± 3
C/C=N\C(C)C/C=C/F,79 ± 3
C=CNC(C)C/C=C\F,87 ± 3
C[C@H]1C=C[C-](F)[C@H](C)[NH2+]1,249 ± 3

isomer,energy
CC(C=C=S)C/C=C\C=S,0
C[C@H]1C=C(S)[C@H]1/C=C\C=S,21 ± 3
CC(C=C=S)/C=C/CC=S,22 ± 3

isomer,energy
C=CC(C)NC=S,0
C=CC(N)CC=S,62 ± 2
C=C[C@H]1C[C@H](S)N1,90 ± 2
C=C[C@H]1C[C@H]([S-])[NH2+]1,161 ± 2